Calculated barriers (electronic energies, gas phase; relative to separate molecules; closed-shell steps only; machine-learned potential)

# C/C=C/C(C)C(C)=S
1. C=C[C@@H]1[C@@H](C)[C@]1(C)S; Ea = 1.86 ± 0.02 eV
2. C=C1S[C@@H](CC)[C@@H]1C; Ea = 2.57 ± 0.09 eV
3. C=C(S)C(C)/C=C/C; Ea = 2.58 ± 0.02 eV  ([1,3] hydrogen shift)
4. C=C1S[C@@H](C)C[C@@H]1C; Ea = 2.69 ± 0.02 eV
# COC(=O)/C=C\[SiH3]
1. COC1=CC[SiH2]O1; Ea = 1.83 ± 0.02 eV
2. CO/C(O)=C/C=[SiH2]; Ea = 2.23 ± 0.02 eV  ([1,5] hydrogen shift)
3. COC1C=C[SiH2]O1; Ea = 2.56 ± 0.02 eV
4. C=O.O=C=CC[SiH3]; Ea = 3.06 ± 0.02 eV  (loss of formaldehyde)
5. COC(O)=C=C[SiH3]; Ea = 3.43 ± 0.02 eV  ([1,3] hydrogen shift)
# COCCOC(=O)/C=C/c1ccc(Cl)cc1
1. C=COC.O=C(O)/C=C/c1ccc(Cl)cc1; Ea = 2.41 ± 0.05 eV
# C=COCC(C=O)/C=C\C
1. C=C(C=O)/C=C\C.CC=O; Ea = 1.87 ± 0.02 eV  (loss of acetaldehyde)
2. C=COC/C=C/CC.[C-]#[O+]; Ea = 2.17 ± 0.02 eV  (loss of carbon monoxide)
3. C[C@@H]1C=CCO[C@@H](C=O)C1; Ea = 2.68 ± 0.02 eV
4. C=C(C=O)/C=C\C.C=CO; Ea = 2.70 ± 0.02 eV
5. C=COCC(/C=C\C)=C\O; Ea = 3.10 ± 0.02 eV  ([1,3] hydrogen shift)
6. C#C.C/C=C\C(C=O)CO; Ea = 3.58 ± 0.02 eV  (loss of acetylene)
# COc1ccc(/C=C/C(=O)OCCCl)cc1
1. C=CCl.COc1ccc(/C=C/C(=O)O)cc1; Ea = 2.41 ± 0.05 eV
# CC1CCS1.N#C/N=C/CCl
1. N=C=N[C@@H](CCl)C[C@@H]1CCS1; Ea = 3.08 ± 0.03 eV  (addition)
# O=C(/C=C\Br)OC[SiH3]
1. Br/C=C\C1OC[SiH2]O1; Ea = 2.23 ± 0.03 eV
2. O=C1OC[SiH2]C1CBr; Ea = 2.52 ± 0.02 eV
3. O=C1CC(Br)[SiH2]CO1; Ea = 2.65 ± 0.03 eV
4. BrC/C=C1/OC[SiH2]O1; Ea = 2.70 ± 0.02 eV
5. O=C=CCBr.O=C[SiH3]; Ea = 2.84 ± 0.02 eV
# CC(C)(C)NS.CN1CC1=C=O
1. CN1CC1C(=O)SNC(C)(C)C; Ea = 1.14 ± 0.04 eV  (addition)
# C=C=C=NCC(=C)CC
1. C=C(C#N)CC(=C)CC; Ea = 0.70 ± 0.03 eV  ([3,3] sigmatropic shift)
# COC(=O)/C=C\SC
1. COC1=CC(SC)O1; Ea = 2.58 ± 0.02 eV  (ring closure (ring of 4))
2. C=O.CSCC=C=O; Ea = 3.13 ± 0.02 eV  (loss of formaldehyde)
3. CO/C(O)=C/C1CS1; Ea = 3.13 ± 0.09 eV
4. COC(=CC=S)OC; Ea = 3.18 ± 0.03 eV  ([1,5] shift of a group)
5. COC(O)=C=CSC; Ea = 3.26 ± 0.02 eV  ([1,3] hydrogen shift)
6. C=O.CS/C=C\C=O; Ea = 3.81 ± 0.02 eV  (loss of formaldehyde)
# C1=C2CCOC(C1)C2
1. C=C[C@@]12CCO[C@@H]1C2; Ea = 2.06 ± 0.09 eV  ([1,3] shift of a group)
2. C=CC1=CCC(O)C1; Ea = 3.84 ± 0.01 eV
3. CCC1=CCC(=O)C1; Ea = 5.34 ± 0.09 eV
# C/N=C(\F)N=C=O
1. CN=C=NC(=O)F; Ea = 1.32 ± 0.02 eV  ([1,3] shift of a group)